Isomers, calculated energies in kcal/mol (gas phase, no zero-point energy; best shapes found; from a machine-learned potential, ±0.7 kcal/mol)

isomer,energy
C=N[C@](C)(O)[C@H](CBr)NO,0.0
CN1O[C@]1(C)[C@H](CBr)NO,43.4
CN1O[C@]1(C)[C@H](CBr)[NH2+][O-],60.1

isomer,energy
C=N/N=C1\CC(C)S1,0.0
C/C=C/C(=S)/N=N/C,9.1
C/N=N/C1=CC(C)S1,13.1
C=NNC1=CC(C)S1,13.6

isomer,energy
CCC(=O)PCCCO,0.0
CCC1OP1CCCO,5.8
C/C=C(\O)PCCCO,11.9

isomer,energy
CC(=O)/C(O)=C\N,0.0
C/C(O)=C(/O)C=N,2.6
C=C(O)C(=O)CN,6.8
C=C(O)/C(O)=C\N,16.1
NC1CC(O)=C1O,24.7

isomer,energy
C[C@H]1CN[C@@](C)(O)C1,0.0
CC(=O)CC(C)CN,1.8
C/C(O)=N/CC(C)C,2.9
C=C(O)CC(C)CN,14.9

isomer,energy
C=CC1=NO[C@H](C)[C@@]1(C)Cl,0.0
C=C/C(=N/O)C(C)(Cl)C=C,23.2
C=C=C1NO[C@H](C)[C@@]1(C)Cl,31.1
C=C[C@@]12C[C@@H](ON1)[C@@]2(C)Cl,31.3
C=C[C@@H](N=O)[C@](C)(Cl)C=C,36.3

isomer,energy
C=CC1=C(S)C(C)N(C)S1,0.0
C/C=C1/SN(C)C(C)C1=S,1.9
C=NC(C)C(=S)C(=S)CC,4.7
CC1C(=S)C2(CC2)SN1C,9.0
C=CC(=S)/C(=C\C)SNC,16.0

isomer,energy
COCC/C=[O+]/[BH2-]C(=O)S,0.0
C[O+]([BH2-]C(=O)S)C1CCO1,14.6
C[O+]([BH2-]C(O)=S)C1CCO1,16.6

isomer,energy
CC(=O)N(OCO)C(N)=O,0.0
COON(C(C)=O)C(N)=O,56.2
COON(C(=N)O)C(C)=O,74.7

isomer,energy
N/N=C(/N)C(N)Br,0.0
N=C(NN)C(N)Br,2.3
NN/C(N)=C(/N)Br,13.8